Computed reactions and their energies (gas phase, electronic energies; reactants and products apart; closed-shell steps only; ±0.03 eV)

OB(O)C1C=C1S
→ O=BO.SC1=CC1: ΔE = +1.22 eV
→ OB(O)C=C=CS: ΔE = -0.89 eV
→ OB(O)CC=C=S: ΔE = -1.16 eV
→ OB(O)CC1=CS1: ΔE = -0.15 eV
→ OBO.S=C1C=C1: ΔE = +1.10 eV

N[C@H]1O[C@]1(N)Cl.S=C1CCN1
→ N[C@H]1O[C@@]1(Cl)N[C@@]1(S)CCN1: ΔE = +0.08 eV  (addition)

CS(=O)C1=CC1c1ccco1
→ [CH2-][S+](O)C1=CC1c1ccco1: ΔE = +1.29 eV  ([1,3] hydrogen shift)

NC1=CC1(O)O.O/N=C/C1CO1
→ N[C@H]1[C@H](O/N=C/[C@H]2CO2)C1(O)O: ΔE = -1.21 eV  (addition)

CC(C)(C)CSCOC(F)(F)F
→ [CH2-][S+](CC(C)(C)C)OC(F)(F)F: ΔE = +1.46 eV  ([1,2] shift of a group)
→ C.CC(C)=CSCOC(F)(F)F: ΔE = +0.80 eV  (loss of methane)

OCSCc1ccco1
→ C=C1CC=CO1.OC=S: ΔE = +1.10 eV
→ C=O.SCc1ccco1: ΔE = +0.89 eV  (loss of formaldehyde)
→ C1=COC2(C1)CSCO2: ΔE = +0.06 eV
→ C1=C[C@H]2OCSC[C@@H]2O1: ΔE = +0.75 eV
→ C1=C[C@H]2CSCO[C@H]1O2: ΔE = +2.62 eV

CC(C)CC(=O)N=C=O
→ C=C(C)C.O=C=NC=O: ΔE = +1.26 eV
→ C=C(O)N=C=O.C=CC: ΔE = +1.85 eV  (loss of propene)
→ CC(C)/C=C(/O)N=C=O: ΔE = +0.74 eV  ([1,3] hydrogen shift)
→ CC1CC(=O)N=C(O)C1: ΔE = -0.12 eV
→ CC1CO/C(=N\C=O)C1: ΔE = +0.74 eV

CC(=O)OCSCO
→ C=O.C=S.CC(=O)O: ΔE = +1.53 eV
→ C=O.CC(=O)SCO: ΔE = +0.91 eV  (loss of formaldehyde)
→ C=O.CC(=O)OCS: ΔE = +0.75 eV  (loss of formaldehyde)
→ C=C=O.OCSCO: ΔE = +1.60 eV  (loss of ketene)
→ C=C(O)OCSCO: ΔE = +1.11 eV  ([1,3] hydrogen shift)